Calculated reaction energies (electronic energies, gas phase; products apart; from a machine-learned potential)

Start: COC1CNNS[SiH2]1
1. COC1CN[NH+]([S-])[SiH2]1; ΔE +15.4 ± 0.6 kcal/mol
2. COC(CN=N)[SiH2]S; ΔE -2.8 ± 0.6 kcal/mol
3. COC1CN[SiH2]1.N=S; ΔE +32.9 ± 2.1 kcal/mol
4. C1=C[SiH2]SNN1.CO; ΔE +4.3 ± 0.6 kcal/mol
5. CO[C@H]1[SiH2]SN[C@@H]1N; ΔE -24.4 ± 0.6 kcal/mol
6. COC(C=N)[SiH2]SN; ΔE -13.5 ± 0.6 kcal/mol